Calculated reactions, lowest barriers found (gas phase, no zero-point energy; reactants and products apart; closed-shell steps only)

# BN(/C=C(/C)Br)CC
  C/C=C/N(BBr)CC   Ea = 253 ± 2 kJ/mol; energy change -131 ± 2 kJ/mol
  B/N=C\C(C)Br.C=C   Ea = 266 ± 2 kJ/mol; energy change +105 ± 2 kJ/mol  (loss of ethylene)
  BN(C=C=C)CC.Br   Ea = 292 ± 2 kJ/mol; energy change +133 ± 2 kJ/mol  (loss of hydrogen bromide)
  BN(C#CC)CC.Br   Ea = 318 ± 9 kJ/mol; energy change +143 ± 2 kJ/mol  (loss of hydrogen bromide)
  BN/C=C(/C)Br.C=C   Ea = 376 ± 2 kJ/mol; energy change +78 ± 2 kJ/mol  (loss of ethylene)

# CC[C@H](O)[Si@H](C)F
  CCC[Si](C)(O)F   Ea = 226 ± 2 kJ/mol; energy change -219 ± 2 kJ/mol
  CC[C@@H]1O[Si@@]1(C)F.[H][H]   Ea = 236 ± 2 kJ/mol; energy change +71 ± 2 kJ/mol  (loss of hydrogen)
  C.CC[C@@H]1O[Si@@H]1F   Ea = 277 ± 2 kJ/mol; energy change +61 ± 2 kJ/mol  (loss of methane)
  C/C=C/[SiH](C)F.O   Ea = 280 ± 2 kJ/mol; energy change +22 ± 2 kJ/mol  (loss of water)
  CC/C=[Si](\C)F.O   Ea = 315 ± 2 kJ/mol; energy change +136 ± 2 kJ/mol  (loss of water)
  CC.C[SiH](F)C=O   Ea = 379 ± 2 kJ/mol; energy change +78 ± 2 kJ/mol  (loss of ethane)

# COC1=C(Br)CCC(O)S1
  COC(=S)C(Br)CCC=O   Ea = 129 ± 3 kJ/mol; energy change -23 ± 3 kJ/mol
  C=C(Br)C(=S)OC.C=CO   Ea = 182 ± 3 kJ/mol; energy change +123 ± 3 kJ/mol  (retro-[4+2] cycloaddition)
  CO/C(S)=C(\Br)CCC=O   Ea = 206 ± 3 kJ/mol; energy change +49 ± 3 kJ/mol
  C[C@]1(Br)CC[C@H](O)SC1=O   Ea = 290 ± 3 kJ/mol; energy change -107 ± 3 kJ/mol  ([1,3] shift of a group)
  COSC1=C(Br)CCC1O   Ea = 415 ± 9 kJ/mol; energy change +43 ± 3 kJ/mol

# CB(CO)NO.CC(P)C#N
  CB(CO)NOC(=N)C(C)P   Ea = 220 ± 3 kJ/mol; energy change -40 ± 3 kJ/mol  (addition)
  CB(COC(=N)C(C)P)NO   Ea = 225 ± 3 kJ/mol; energy change -55 ± 3 kJ/mol  (addition)
  CC(P)C(=N)CB(CO)NO   Ea = 344 ± 3 kJ/mol; energy change -37 ± 3 kJ/mol  (addition)

# FC(F)(F)CCCCl
  C=CCC(F)(F)F.Cl   Ea = 261 ± 2 kJ/mol; energy change +82 ± 2 kJ/mol  (loss of hydrogen chloride)
  F.FC(F)=CCCCl   Ea = 315 ± 2 kJ/mol; energy change +134 ± 2 kJ/mol  (loss of hydrogen fluoride)
  Cl.FC(F)(F)C1CC1   Ea = 343 ± 2 kJ/mol; energy change +104 ± 2 kJ/mol  (loss of hydrogen chloride)
  F.FC1(F)CC1CCl   Ea = 416 ± 2 kJ/mol; energy change +169 ± 2 kJ/mol  (loss of hydrogen fluoride)
  FCC(F)(F)CCCl   Ea = 479 ± 2 kJ/mol; energy change +61 ± 2 kJ/mol
  FC(F)(F)C/C=C\Cl.[H][H]   Ea = 490 ± 2 kJ/mol; energy change +158 ± 2 kJ/mol  (loss of hydrogen)

# ONC1(Br)CCC=C=C1F
  Br.O/N=C1/CCC=C=C1F   Ea = 93 ± 3 kJ/mol; energy change +31 ± 3 kJ/mol  (loss of hydrogen bromide)
  FC1=C[C@H]2CC[C@]1(Br)NO2   Ea = 140 ± 3 kJ/mol; energy change -164 ± 3 kJ/mol
  Br.ONC1=C(F)C#CCC1   Ea = 156 ± 3 kJ/mol; energy change +140 ± 3 kJ/mol  (loss of hydrogen bromide)
  F[C@]12C=CCC[C@@]1(Br)NO2   Ea = 192 ± 3 kJ/mol; energy change -167 ± 3 kJ/mol
  ON1[C@@]2(Br)CCC=C[C@@]12F   Ea = 262 ± 3 kJ/mol; energy change -115 ± 3 kJ/mol

# CCC(Cl)c1ccc(F)cc1
  C/C=C/c1ccc(F)cc1.Cl   Ea = 213 ± 3 kJ/mol; energy change +66 ± 3 kJ/mol  (loss of hydrogen chloride)
  CC[C@H](Cl)[C@@]12C=C[C@@]3(F)[C@@H]1[C@H]32   Ea = 454 ± 3 kJ/mol; energy change +319 ± 3 kJ/mol

# C[C@H]1CCC[C@@H](C)C(SN)=N1
  C=CC[C@@H](C)[C@@H](/N=C/C)SN   Ea = 299 ± 3 kJ/mol; energy change +105 ± 3 kJ/mol
  C/C=C/CCC(C)C(=N)SN   Ea = 316 ± 3 kJ/mol; energy change +60 ± 3 kJ/mol

# C#CCCNO.CCOCPN
  CCOCP(N)/C=C/CCNO   Ea = 163 ± 4 kJ/mol; energy change -161 ± 4 kJ/mol  (addition)
  C=C(CCNO)C(OCC)PN   Ea = 308 ± 9 kJ/mol; energy change -163 ± 4 kJ/mol  (addition)

# C=C(N)S.C=CC(N)=C=O
  CC(CC(N)=S)C(N)=C=O   Ea = 64 ± 3 kJ/mol; energy change -163 ± 3 kJ/mol  (addition)
  NC1=CCC(N)(S)CC1=O   Ea = 102 ± 3 kJ/mol; energy change -244 ± 3 kJ/mol  ([4+2] cycloaddition)
  NC(=S)CCCC(N)=C=O   Ea = 102 ± 3 kJ/mol; energy change -154 ± 3 kJ/mol  (addition)
  C/C=C(/N)C(=O)CC(N)=S   Ea = 110 ± 3 kJ/mol; energy change -224 ± 3 kJ/mol  (addition)
  CC(CC(=N)S)C(N)=C=O   Ea = 139 ± 3 kJ/mol; energy change -118 ± 3 kJ/mol  (addition)

# B[C@H]1N(C=O)[C@@]1(C)CCC
  CCCC1(C)[BH2-]C=[N+]1C=O   Ea = 103 ± 3 kJ/mol; energy change +12 ± 3 kJ/mol  ([1,2] shift of a group)
  [BH2-]=C/[N+](C=O)=C(/C)CCC   Ea = 149 ± 3 kJ/mol; energy change +38 ± 3 kJ/mol  (ring opening)
  BC(NC=O)C(=C)CCC   Ea = 256 ± 3 kJ/mol; energy change -63 ± 3 kJ/mol

# C/C=C/C(COC)OC
  C=O.CC/C=C/COC   Ea = 208 ± 2 kJ/mol; energy change +45 ± 2 kJ/mol  (loss of formaldehyde)
  C=O.CC/C=C\COC   Ea = 212 ± 2 kJ/mol; energy change +53 ± 2 kJ/mol  (loss of formaldehyde)